Calculated reactions, lowest barriers found (electronic energies, gas phase; reactants and products apart; ±4 kJ/mol)

Reactions of O=C(O)CCF.OC#CC1=NC1
1. OC#CC1(O/C(O)=C\CF)CN1; barrier 158 kJ/mol; energy change 32 kJ/mol  (addition)
2. O=C(CCF)OC([C]O)C1=NC1; barrier 167 kJ/mol; energy change 45 kJ/mol  (addition)
3. O=C(O)CCF.O=C=CC1=NC1; barrier 189 kJ/mol; energy change -144 kJ/mol  (hydrogen shift, carried by another molecule)
4. O=C(O)CC(F)C(O)=C=C1CN1; barrier 266 kJ/mol; energy change -124 kJ/mol  (addition)